Computed reactions and their energies (gas phase, electronic energies; reactants and products apart; machine-learned potential, ±1.7 kJ/mol)

reactant: C#CC#CC.S
product: C=C=C=C(C)S
reaction energy: -97 kJ/mol

reactant: C#CC#CC.S
product: CC=C=C=CS
reaction energy: -92 kJ/mol

reactant: O=CCCC(=O)C1CCC1
product: OC1(C2CCC2)CC=CO1
reaction energy: 27 kJ/mol

reactant: O=CCCC(=O)C1CCC1
product: OC1CC=C(C2CCC2)O1
reaction energy: 23 kJ/mol

reactant: O=CCCC(=O)C1CCC1
product: OC1CCC(=C2CCC2)O1
reaction energy: 29 kJ/mol

reactant: O=CCCC(=O)C1CCC1
product: O=C1CCC(C2CCC2)O1
reaction energy: -71 kJ/mol

reactant: O=CCCC(=O)C1CCC1
product: C=CC/C=C(\O)CCC=O
reaction energy: 36 kJ/mol

reactant: O=CCCC(=O)C1CCC1
product: O=CC/C=C(/O)C1CCC1
reaction energy: 56 kJ/mol

reactant: O=CCCC(=O)C1CCC1
product: O=C(C/C=C/O)C1CCC1
reaction energy: 46 kJ/mol

reactant: O=CCCC(=O)C1CCC1
product: O=CCCC(O)=C1CCC1
reaction energy: 55 kJ/mol

reactant: O=CCCC(=O)C1CCC1
product: CC/C=C/C(=O)CCC=O
reaction energy: -25 kJ/mol

reactant: O=CCCC(=O)C1CCC1
product: O=C1CCC(O)C12CCC2
reaction energy: -33 kJ/mol

reactant: O=CCCC(=O)C1CCC1
product: C1CCC1.O=C=CCC=O
reaction energy: 139 kJ/mol

reactant: BO.C#CN(C)C
product: BOC(=C)N(C)C
reaction energy: -146 kJ/mol

reactant: BO.C#CN(C)C
product: CN(C)C#CBO.[H][H]
reaction energy: -52 kJ/mol

reactant: BO.C#CN(C)C
product: BOC[C]N(C)C
reaction energy: 6 kJ/mol

reactant: O=C(F)CCC(=O)Br
product: O=C1CCC(F)(Br)O1
reaction energy: 17 kJ/mol

reactant: O=C(F)CCC(=O)Br
product: Br.O=C=CCC(=O)F
reaction energy: 133 kJ/mol

reactant: O=C(F)CCC(=O)Br
product: OC1(F)CC=C(Br)O1
reaction energy: 94 kJ/mol

reactant: O=C(F)CCC(=O)Br
product: OC1(Br)CC=C(F)O1
reaction energy: 125 kJ/mol

reactant: O=C(F)CCC(=O)Br
product: F.O=C=CCC(=O)Br
reaction energy: 139 kJ/mol

reactant: O=C(F)CCC(=O)Br
product: O=C(F)C/C=C(/O)Br
reaction energy: 85 kJ/mol